Easiest reactions found, calculated (gas phase, no zero-point energy; products apart; ±2 kJ/mol)

CNC(C)C#CSC

| product | barrier (kJ/mol) | reaction energy (kJ/mol) |
|---|---|---|
| C=N.CC=C=CSC | 206 | +65 |
| C#CSC.C/C=N\C | 279 | +95 |
| C#CSC.C/C=N/C | 282 | +80 |
| CS/C=C1\C(C)N1C | 356 | +18 |